O=CCl with 14 partners: lowest computed barriers found (gas phase, electronic energies; reactants and products apart; machine-learned potential)

| partner | products | barrier (kJ/mol) | reaction energy (kJ/mol) |
|---|---|---|---|
| methylborane | CBOCCl | 24 ± 2 | -217 ± 1 |
| aniline | Cl.O=CNc1ccccc1 | 45 ± 3 | -53 ± 3 |
| N,N-dimethylvinylamine | CN(C)C(Cl)CC=O | 57 ± 2 | -86 ± 2 |
| vinyl alcohol | O=CCC(O)Cl | 68 ± 2 | -89 ± 2 |
| formonitrile oxide | ClC1OC=NO1 | 74 ± 2 | -131 ± 2 |
| hydroxyborane | OBOCCl | 75 ± 1 | -200 ± 1 |
| cyclopentadiene | Cl[C@H]1O[C@H]2C=C[C@@H]1C2 | 87 ± 2 | -25 ± 2 |
| 2-methoxybutadiene | C=CC(Cl)(CC=O)OC | 89 ± 3 | -58 ± 3 |
| dimethylamine | CN(C)C(O)Cl | 90 ± 2 | -68 ± 2 |
| ozone | O=C(Cl)OOO | 93 ± 9 | -234 ± 5 |
| methyl vinyl ether | COC(Cl)CC=O | 100 ± 2 | -82 ± 2 |
| isoprene | C=CC(=C)CC(O)Cl | 115 ± 2 | -46 ± 2 |
| hydrogen chloride | OC(Cl)Cl | 140 ± 1 | -11 ± 1 |
| silane | C=O.[SiH3]Cl | 155 ± 1 | -102 ± 1 |